Computed reactions, easiest found (gas phase, no zero-point energy; relative to separate molecules; from a machine-learned potential, ±0.7 kcal/mol)

Reactions of N#CCS(=O)(=O)Cl.O=[O+][O-]
- O=S(=O)(Cl)CC1=NOOO1: Ea = 19.4 kcal/mol   reaction energy -19.8 kcal/mol